Computed reactions, easiest found (electronic energies, gas phase; products apart; ±2 kJ/mol)

product, barrier, reaction energy (kJ/mol)

Reactions of C=C=NC(C=C)OC
CO/C=C/CCC#N	76	-138  ([3,3] sigmatropic shift)
CO/C=C\CCC#N	80	-134  ([3,3] sigmatropic shift)
C=C=COC.CC#N	179	+19
C=C/C=N/C=C.C=O	181	-1  (loss of formaldehyde)
C=C/C=N\C=C.C=O	188	+16  (loss of formaldehyde)
C=C=N/C=C/C.C=O	206	+33  (loss of formaldehyde)
C=C/C(=N\[C]C)OC	231	+60  ([1,4] hydrogen shift)
C#C.C=C/N=C/OC	278	+86  (loss of acetylene)
C=CC=O.CCC#N	291	-121

* * *

Reactions of C/C=C(F)\C(Cl)=N/Cl
C=C/C(F)=C(/Cl)NCl	192	+20  ([1,5] hydrogen shift)
C=CC(F)=C=NCl.Cl	268	+127  (loss of hydrogen chloride)